Calculated relative energies of isomers, kcal/mol (electronic energies, gas phase; best shapes found; from a machine-learned potential)

O=C1CN=NC(=S)N1  0.0
O=C1NCN=NC1=S  14.3 ± 0.6
[O-]/[NH+]=C1\CN=NC1=S  51.6 ± 0.6
ONC1=CN=NC1=S  59.0 ± 0.6
S=C1N=NCC12NO2  67.9 ± 0.6
[SH+]=C1N=NCC12[N-]O2  100.9 ± 2.1

CC(=C=O)NC=O  0.0
CC(=C=O)/N=C/O  11.1 ± 0.5
CC1=NC(O)C1=O  12.8 ± 0.5

C/C(Cl)=C(\C)C(C)F  0.0
C/C=C(/C)C(C)(F)Cl  1.8 ± 0.6
CC[C@]1(C)C[C@]1(F)Cl  13.3 ± 0.6

C=C(C)/C(=C\C)C(=O)C(C)=O  0.0
C=CC(C(=O)C(C)=O)=C(C)C  1.8 ± 0.4
C=C/C(C(=C)C)=C(/O)C(C)=O  4.8 ± 0.5
C=C=C1C(=O)C(C)OC1(C)C  9.3 ± 0.4
CC1(C)OC2(C)CC=C1C2=O  47.8 ± 0.6